Lowest calculated barriers found (gas phase, electronic energies; reactants and products apart; closed-shell steps only; machine-learned potential)

reaction, barrier, reaction energy (kcal/mol)
CSC[Si](C)(C)Cl.F>>CSC[Si](C)(C)F.Cl  30.9 ± 0.6  -8.5 ± 0.6
CSC[Si](C)(C)Cl.F>>CSC.C[Si](C)(F)Cl  40.7 ± 0.6  -34.7 ± 0.6
CSC[Si](C)(C)Cl.F>>C.CSC[Si](C)(F)Cl  42.8 ± 0.6  -34.7 ± 0.6
CCCC(C)(O)/C=C\NC>>CCCC(C)(O)C/C=N/C  54.1 ± 0.7  -6.0 ± 0.7
CCCC(C)(O)/C=C\NC>>C.CCC/C(O)=C/C=N/C  66.1 ± 0.7  0.6 ± 0.7
CCCC(C)(O)/C=C\NC>>C=CC.CNC/C=C(/C)O  67.2 ± 0.7  20.6 ± 0.7
CCCC(C)(O)/C=C\NC>>CCC.CN/C=C\C(C)=O  78.5 ± 0.7  -1.2 ± 0.7
O=C(S)NCCS>>OC(=S)NCCS  29.4 ± 0.5  1.0 ± 0.5
O=C(S)NCCS>>NCCS.O=C=S  36.8 ± 0.5  4.4 ± 0.5
O=C(S)NCCS>>NCCSC(=O)S  45.8 ± 0.5  7.4 ± 0.5
O=C(S)NCCS>>O/C(S)=N/CCS  50.9 ± 0.5  15.2 ± 0.5
O=C(S)NCCS>>O=C=NCCS.S  52.7 ± 0.5  17.9 ± 0.5
O=C(S)NCCS>>O=C1NCCS1.S  54.4 ± 0.6  3.2 ± 0.5
CC(N)/C(=C\O)C1=NC1=O>>C/C=C(\C=O)C1=NC1=O.N  24.8 ± 0.7  20.7 ± 0.7
CC(N)/C(=C\O)C1=NC1=O>>C.N/C=C(/C=O)C1=NC1=O  58.4 ± 0.7  6.5 ± 0.7
CC(N)/C(=C\O)C1=NC1=O>>C.N/C=C(\C=O)C1=NC1=O  66.6 ± 0.8  4.9 ± 0.7
CC(N)/C(=C\O)C1=NC1=O>>CC(=[NH2+])/C(=C\O)C1=C([O-])N1  71.7 ± 2.1  48.2 ± 2.1
CC(N)/C(=C\O)C1=NC1=O>>C[C@@H]1N[C@@]2(O)N=C2/C1=C/O  81.7 ± 0.7  40.4 ± 0.7
CC(N)/C(=C\O)C1=NC1=O>>C[C@@H](N)[C@H](C=O)C1=NC1=O  83.0 ± 0.7  10.8 ± 0.7
CC(=O)CC[Si](C)(C)Cl.CO>>CC(=O)CC[Si](C)(C)O.CCl  66.8 ± 0.8  -4.8 ± 0.8
CC(=O)CC[Si](C)(C)Cl.CO>>CC[Si](C)(Cl)CCC(C)=O.O  95.8 ± 0.8  -11.9 ± 0.8
C=CN(C)C.C[Si](C)(Cl)CB(O)O>>CC(OB(O)C[Si](C)(C)Cl)N(C)C  21.9 ± 0.9  -14.7 ± 0.9
C=CN(C)C.C[Si](C)(Cl)CB(O)O>>C=CN(C)C[Si](C)(C)CB(O)O.Cl  60.6 ± 0.9  31.9 ± 0.9
C=CN(C)C.C[Si](C)(Cl)CB(O)O>>C[C@@H](C[Si@@](C)(Cl)CB(O)O)N(C)C  61.4 ± 0.9  -15.6 ± 0.9